Computed reactions, easiest found (gas phase, no zero-point energy; relative to separate molecules; machine-learned potential)

reactant: C/C=C1\CCO1.CCOC(N)=S
product: CCOC(=N)SC1(CC)CCO1
reaction energy: -0.38 ± 0.04 eV
barrier: 1.42 ± 0.04 eV

reactant: C[C@H]1C[C@H](C#CCl)[C@@]1(C)CO
product: C=C(CO)C(C)CC=C=CCl
reaction energy: -0.22 ± 0.03 eV
barrier: 1.96 ± 0.03 eV

reactant: CCOCC1=CCC1=O
product: C=CC(=C=O)COCC
reaction energy: -0.07 ± 0.02 eV
barrier: 1.37 ± 0.02 eV

reactant: CCOCC1=CCC1=O
product: CCOCC1=CC=C1O
reaction energy: 2.14 ± 0.02 eV
barrier: 4.15 ± 0.02 eV